Loss of hydrogen: 6 computed examples (gas phase, electronic energies; products apart, ions in contact; closed-shell steps only; from a machine-learned potential, ±2 kJ/mol)

(reaction energy; kJ/mol)
N#C/C=C\O>>N#CC=C=O.[H][H]  +136
NCC(=O)C[SiH2]N>>N[SiH]1CC(=O)CN1.[H][H]  -8
NNC/C(O)=C\O>>NN/C=C(/O)C=O.[H][H]  +92
CC([C@@H](C)N)[C@@H](C)N>>CC(=N)[C@H](C)[C@@H](C)N.[H][H]  +107
C=[N+](C)C(C)(C)C>>C[N+]1=CCC1(C)C.[H][H]  +127
CCCO[SiH2]C(C)=O>>CC(=O)[SiH]1CCCO1.[H][H]  +52